Loss of ethylene: 12 computed examples (gas phase, electronic energies; products apart; closed-shell steps only)

reaction energy, barrier in kJ/mol
C=CC/C(Br)=C(/C)O → C=C.C=C(Br)C(C)=O: 67 ± 2, 218 ± 9
N=CCCCl → C=C.N=CCl: 103 ± 1, 315 ± 2
CCC/C(N)=C(/CC)C(C)C → C=C.C=C(N)C(CC)C(C)C: 110 ± 3, 254 ± 3
CCC=N → C=C.C=N: 132 ± 1, 361 ± 8
CCC(=N)[Si](C)(C)C → C=C.C[Si](C)(C)C=N: 128 ± 2, 315 ± 2
C=C1C(=O)SCN1CC → C=C.C=C1NCSC1=O: 102 ± 3, 336 ± 3
CCCC(=O)C(=N)F → C=C.C=C(O)C(=N)F: 153 ± 2, 245 ± 2
CCCC(=N)P(C)C → C=C.C=C(N)P(C)C: 117 ± 2, 257 ± 2
N=CCCO → C=C.N=CO: 61 ± 1, 345 ± 1
C=CC1(C)C=CCC=C1 → C=C.Cc1ccccc1: -47 ± 2, 217 ± 2
CCO/C=C(\P)CF → C=C.O=CC(P)CF: 54 ± 2, 208 ± 2
C=CC(=N)CCC → C=C.CCCC#N: 37 ± 2, 425 ± 2